Calculated reactions, lowest barriers found (electronic energies, gas phase; reactants and products apart; closed-shell steps only; machine-learned potential)

{
  "reactant": "CC#CC(=O)CCC(=O)Br",
  "reactions_kcal_mol": [
    {
      "product": "CC#CC1(O)CC=C(Br)O1",
      "reaction_energy": 20.4,
      "barrier": 47.5,
      "error": 0.7
    },
    {
      "product": "CC#CC1=CCC(O)(Br)O1",
      "reaction_energy": 11.8,
      "barrier": 56.0,
      "error": 0.7
    },
    {
      "product": "CC#C[C@@]1(O)C[C@H]1C(=O)Br",
      "reaction_energy": 21.2,
      "barrier": 57.3,
      "error": 0.7
    },
    {
      "product": "C=C=C=C(O)CCC(=O)Br",
      "reaction_energy": 19.1,
      "barrier": 63.1,
      "error": 0.7,
      "type": "[1,5] hydrogen shift"
    },
    {
      "product": "CC#C/C(O)=C/CC(=O)Br",
      "reaction_energy": 9.2,
      "barrier": 70.5,
      "error": 0.7,
      "type": "[1,3] hydrogen shift"
    },
    {
      "product": "CC1=C=C2CCC(Br)(O1)O2",
      "reaction_energy": 53.4,
      "barrier": 70.8,
      "error": 0.7
    },
    {
      "product": "CC#CC(=O)C/C=C(/O)Br",
      "reaction_energy": 21.1,
      "barrier": 77.2,
      "error": 0.7,
      "type": "[1,3] hydrogen shift"
    }
  ]
}

{
  "reactant": "O=C(O)CCC(=O)OC(F)(F)F",
  "reactions_kcal_mol": [
    {
      "product": "O=C(F)F.O=C(O)CCC(=O)F",
      "reaction_energy": 8.0,
      "barrier": 46.0,
      "error": 0.8
    },
    {
      "product": "O=C1CCC(=O)O1.OC(F)(F)F",
      "reaction_energy": 7.8,
      "barrier": 48.4,
      "error": 0.8
    },
    {
      "product": "OC1(O)CC=C(OC(F)(F)F)O1",
      "reaction_energy": 33.8,
      "barrier": 53.9,
      "error": 0.8
    },
    {
      "product": "O=C1CCC(O)(OC(F)(F)F)O1",
      "reaction_energy": 8.4,
      "barrier": 54.0,
      "error": 0.8
    },
    {
      "product": "OC1=CCC(O)(OC(F)(F)F)O1",
      "reaction_energy": 32.7,
      "barrier": 60.8,
      "error": 0.8
    }
  ]
}

{
  "reactant": "C/N=C(\\ON)C(C)N",
  "reactions_kcal_mol": [
    {
      "product": "CN/C(ON)=C(\\C)N",
      "reaction_energy": 4.0,
      "barrier": 66.3,
      "error": 0.6,
      "type": "[1,3] hydrogen shift"
    },
    {
      "product": "C=C/C(=N/C)ON.N",
      "reaction_energy": 16.0,
      "barrier": 68.5,
      "error": 0.6,
      "type": "loss of ammonia"
    }
  ]
}

{
  "reactant": "NC(=O)C(=O)CCC=O",
  "reactions_kcal_mol": [
    {
      "product": "NC1(O)OC=CCC1=O",
      "reaction_energy": 15.9,
      "barrier": 37.7,
      "error": 0.7
    },
    {
      "product": "NC(=O)C1=CCC(O)O1",
      "reaction_energy": 4.0,
      "barrier": 45.5,
      "error": 0.6
    },
    {
      "product": "NC(=O)C1(O)CC=CO1",
      "reaction_energy": 5.1,
      "barrier": 47.1,
      "error": 0.7
    },
    {
      "product": "N=C(O)C(=O)CCC=O",
      "reaction_energy": 13.4,
      "barrier": 51.4,
      "error": 0.6,
      "type": "[1,3] hydrogen shift"
    },
    {
      "product": "N=C1OC1(O)CCC=O",
      "reaction_energy": 42.3,
      "barrier": 52.9,
      "error": 0.6
    },
    {
      "product": "NC(=O)C(=O)C/C=C/O",
      "reaction_energy": 9.7,
      "barrier": 70.7,
      "error": 0.6,
      "type": "[1,3] hydrogen shift"
    },
    {
      "product": "NC(=O)/C(O)=C\\CC=O",
      "reaction_energy": 7.9,
      "barrier": 72.2,
      "error": 0.6,
      "type": "[1,3] hydrogen shift"
    },
    {
      "product": "NC(=O)/C(O)=C/CC=O",
      "reaction_energy": 6.3,
      "barrier": 78.9,
      "error": 0.6,
      "type": "[1,3] hydrogen shift"
    }
  ]
}

{
  "reactant": "C#CC#C.O=CO",
  "reactions_kcal_mol": [
    {
      "product": "C#CC(=C)OC=O",
      "reaction_energy": -22.4,
      "barrier": 35.6,
      "error": 0.3,
      "type": "addition"
    },
    {
      "product": "OC1C=C=C=CO1",
      "reaction_energy": 25.9,
      "barrier": 48.9,
      "error": 0.3,
      "type": "[4+2] cycloaddition"
    },
    {
      "product": "C#C/C(C=O)=C/O",
      "reaction_energy": -30.5,
      "barrier": 60.0,
      "error": 0.3
    },
    {
      "product": "C=C=C=CC(=O)O",
      "reaction_energy": -33.1,
      "barrier": 63.7,
      "error": 0.3,
      "type": "addition"
    },
    {
      "product": "C=C=C=COC=O",
      "reaction_energy": -15.8,
      "barrier": 64.2,
      "error": 0.3,
      "type": "addition"
    }
  ]
}

{
  "reactant": "O=C(CCC(=O)C1CO1)B(O)O",
  "reactions_kcal_mol": [
    {
      "product": "OB(O)[C@@]1(O)CC=C([C@@H]2CO2)O1",
      "reaction_energy": 6.1,
      "barrier": 42.9,
      "error": 0.9
    },
    {
      "product": "OB(O)C1=CC[C@@](O)([C@H]2CO2)O1",
      "reaction_energy": 1.6,
      "barrier": 48.5,
      "error": 0.8
    },
    {
      "product": "OB(O)C1(O)CC/C(=C2/CO2)O1",
      "reaction_energy": 18.4,
      "barrier": 55.2,
      "error": 0.9
    },
    {
      "product": "O=CCC(=O)CCC(=O)B(O)O",
      "reaction_energy": -21.8,
      "barrier": 55.6,
      "error": 2.2
    },
    {
      "product": "CC(=O)C(=O)CCC(=O)B(O)O",
      "reaction_energy": -25.7,
      "barrier": 65.4,
      "error": 2.2
    },
    {
      "product": "O=C(CC/C(O)=C1/CO1)B(O)O",
      "reaction_energy": 21.7,
      "barrier": 71.6,
      "error": 0.8,
      "type": "[1,3] hydrogen shift"
    }
  ]
}